Loss of water, calculated (gas phase, electronic energies; products apart; closed-shell steps only; from a machine-learned potential)

reaction energy in kJ/mol
- CC/C(O)=C(\S)NO → CCC(=O)C(=N)S.O: -146 ± 2
- CCNC(N)(O)C#CCOF → CC/N=C(\N)C#CCOF.O: +21 ± 3
- CO[C@@H](C)[C@](C)(PC)[C@H](O)P → CO[C@@H](C)[C@@](C)(C=P)PC.O: +24 ± 3
- CN[C@@](C)(O)[C@@H](C)Cl → C=C(NC)C(C)Cl.O: +57 ± 2
- O=C(O)C(O)NC(F)F → O.O=C(O)/C=N/C(F)F: +71 ± 3
- CN[C@@](C)(O)[C@@H](C)Cl → C/N=C(\C)C(C)Cl.O: +49 ± 2
- CC(=O)ONC(CC(=O)O)C(=O)O → CC(=O)ONC1CC(=O)OC1=O.O: +56 ± 4
- NC1(O)CCCC1=O → NC1=CCCC1=O.O: +33 ± 2
- CC(C)[C@@H](C)[C@H](C)NO → CC(=N)C(C)C(C)C.O: -127 ± 3
- NSC(N)(O)N=O → N=C(N=O)SN.O: +62 ± 2
- NC(CO)C(=O)O → NC1COC1=O.O: +100 ± 2
- C#CC(O)(CN)C[SiH3] → C#C/C(=C/[SiH3])CN.O: +53 ± 2
- CCCC(O)/C(C)=C/F → CC/C=C/C(C)=C/F.O: +38 ± 3
- C[C@@]1(O)O[C@H]2COC=C21 → C=C1OC2COC=C12.O: +87 ± 2
- CN(C)NC(C(=O)O)S(C)(=O)=O → CN(C)NC(=C=O)S(C)(=O)=O.O: +157 ± 4
- C[C@H](O)CO[C@@H](C)O → C=CCOC(C)O.O: +77 ± 1
- N#CC(NOC(F)(F)F)C(=O)O → N#CC(=C=O)NOC(F)(F)F.O: +155 ± 4
- CN[C@@H](C(=O)O)[C@@H]1CO1 → CN1C(=O)[C@H]1[C@@H]1CO1.O: +192 ± 3
- N=CCCC(=N)O → N=C1CCC=N1.O: +33 ± 2
- NCNC(C(=O)O)C(=O)O → NCNC(=C=O)C(=O)O.O: +131 ± 3
- O=C(O)C(CO)Nc1ccco1 → O.O=C=C(CO)Nc1ccco1: +181 ± 4
- COCC(NC(C)(C)C)C(=O)O → CC(C)(C)NC1COCC1=O.O: +59 ± 4
- O=C(O)C(CCl)NB(O)O → O.O=C=C(CCl)NB(O)O: +181 ± 3
- NC(C(=O)O)C(F)F → NC(=C=O)C(F)F.O: +173 ± 2
- CNC(C(=O)O)C(C)C → CNC(=C=O)C(C)C.O: +178 ± 3